Loss of formaldehyde, calculated (electronic energies, gas phase; closed-shell steps only)

(barrier; kcal/mol)
C[C@H]1CON=C2C[C@@H]21 | C/C=C/CC#N.C=O | 25.7 ± 0.6
COC12CCCC=C1[SiH2]2 | C1CCC2=C(C1)[SiH2]2.C=O | 45.1 ± 0.6
OCC1(Cl)C=C1O | C=O.OC1=C(Cl)C1 | 48.1 ± 0.5
O=CC/C(=N\P)SCO | C=C(N=P)SCO.C=O | 56.7 ± 0.6
N=NC(=S)C(=O)NOCO | C=O.N=NC(=S)C(=O)NO | 56.8 ± 0.7
C/C=C1\CC1OC | C=O.CCC1=CC1 | 59.7 ± 0.3
C=C(N)C(C)OCN | C=C(N)C(C)N.C=O | 67.9 ± 0.6
OC/C=C1/CCC1OC[SiH3] | C=C1CCC1OC[SiH3].C=O | 75.8 ± 2.1
C[SiH2]CC(C)CO | C=O.CCC[SiH2]C | 91.6 ± 0.5
CC(CO)CCBr | C=O.CCCCBr | 91.6 ± 0.5
OCCCCS | C=O.CCCS | 92.9 ± 2.1
COC1=C(C)C(O)NCC1 | C=O.CC1=CCCNC1O | 101.1 ± 0.7